Loss of hydrogen sulfide, calculated barrier and reaction energy (gas phase, electronic energies; products apart; closed-shell steps only)

(barrier, reaction energy; kcal/mol)
COC(O)(S)C=C=O → COC(=O)C=C=O.S: 25.2 ± 0.6, -12.6 ± 0.6
CNC(S)CO → C/N=C/CO.S: 39.5 ± 0.4, 12.3 ± 0.4
C[C@@](N)(S)[C@H](N)O → CC(=N)C(N)O.S: 39.9 ± 0.5, 15.0 ± 0.5
C/N=C/C(C)([SiH2]C)C(S)S → C/N=C/C(C)(C=S)[SiH2]C.S: 41.8 ± 0.7, 16.8 ± 0.7
CC[C@@](S)(C#CF)[C@@H](O)CO → C/C=C(/C#CF)C(O)CO.S: 62.1 ± 2.1, 18.0 ± 0.8
CS[C@@H]1[C@H](Br)CP[C@H]1S → CS[C@H]1C=PC[C@H]1Br.S: 63.1 ± 0.6, 17.0 ± 0.6
CS[C@@H]1[C@H](Br)CP[C@H]1S → CSC1=CPCC1Br.S: 65.6 ± 0.6, 13.4 ± 0.6
CCC(S)(CC)SC → C/C=C(/CC)SC.S: 68.4 ± 0.6, 19.2 ± 0.6
CCC(C)/C(O)=C(/C)S → C=C=C(O)C(C)CC.S: 85.8 ± 0.6, 35.5 ± 0.6